Computed reactions, easiest found (gas phase, no zero-point energy; products apart; closed-shell steps only)

# NCC1=CP[C@H]2C[C@@]12F

| product | barrier (kJ/mol) | reaction energy (kJ/mol) | kind |
|---|---|---|---|
| NCC1=C(F)CC=PC1 | 187 ± 9 | -44 ± 3 |  |
| NCC1=C(F)CCP=C1 | 199 ± 3 | -57 ± 3 |  |
| CC1(F)C=PC=C1CN | 305 ± 3 | -48 ± 3 |  |
| NC/C(=C/P)C1(F)C=C1 | 344 ± 3 | 184 ± 3 |  |
| F.NCC1=CPC2C=C12 | 350 ± 3 | 216 ± 3 | loss of hydrogen fluoride |

# CC1(C2=CSC2)CN1

| product | barrier (kJ/mol) | reaction energy (kJ/mol) | kind |
|---|---|---|---|
| C=C(C=S)C1(C)CN1 | 121 ± 2 | -7 ± 2 | ring opening |
| CC1=C(C=S)CNC1 | 186 ± 2 | -114 ± 2 |  |
| CC(C=N)=C1CSC1 | 257 ± 9 | -81 ± 2 |  |
| C/N=C(\C)C1=CSC1 | 279 ± 2 | -63 ± 2 |  |
| CC/C(C=S)=C1\CN1 | 437 ± 3 | 15 ± 2 |  |

# C#CC(=O)CC(C)CC

| product | barrier (kJ/mol) | reaction energy (kJ/mol) | kind |
|---|---|---|---|
| C=C1C(=O)C[C@H](C)[C@H]1C | 273 ± 8 | -155 ± 2 |  |
| C[C@H]1CC(=C=O)C[C@@H]1C | 289 ± 2 | -117 ± 2 |  |
| C=C1CC(CC)CC1=O | 341 ± 2 | -146 ± 2 |  |
| CC1CCC=C=C(O)C1 | 347 ± 2 | 5 ± 2 |  |
| CCC(C)/C=C1/C=CO1 | 492 ± 2 | 48 ± 2 |  |

# C=CCCO/C=C/CF

| product | barrier (kJ/mol) | reaction energy (kJ/mol) | kind |
|---|---|---|---|
| C=CC=C.O=CCCF | 211 ± 3 | 22 ± 3 | loss of butadiene |
| FCC1CC=CCOC1 | 230 ± 3 | -55 ± 3 |  |
| O=CC(CF)CC1CC1 | 292 ± 3 | -39 ± 3 |  |
| FC/C=C/OCC1CC1 | 332 ± 9 | 23 ± 3 |  |

# N#CCCO/C=C/C(N)=O

| product | barrier (kJ/mol) | reaction energy (kJ/mol) | kind |
|---|---|---|---|
| C=CC#N.NC(=O)CC=O | 224 ± 3 | 43 ± 3 |  |
| N#CCCOC=C=C(N)O | 296 ± 3 | 165 ± 3 | [1,3] hydrogen shift |
| C=COCCC#N.N=C=O | 316 ± 3 | 79 ± 3 | loss of isocyanic acid |
| N=C=CCO/C=C/C(N)=O | 408 ± 3 | 110 ± 3 |  |

# CC#CCO/C=C/C(F)(F)F

| product | barrier (kJ/mol) | reaction energy (kJ/mol) | kind |
|---|---|---|---|
| C=C=C(C)C(C=O)C(F)(F)F | 140 ± 3 | -61 ± 3 | [3,3] sigmatropic shift |
| CC#CCOC=C=C(F)F.F | 346 ± 3 | 195 ± 3 | loss of hydrogen fluoride |

# C[C@H](CCO)[C@@H]1O[C@H]1O

| product | barrier (kJ/mol) | reaction energy (kJ/mol) | kind |
|---|---|---|---|
| C[C@H](CCO)[C@H](O)C=O | 182 ± 2 | -70 ± 2 |  |
| CC(CCO)C(=O)C=O.[H][H] | 262 ± 2 | 37 ± 2 | loss of hydrogen |

# C=COCC#CC

| product | barrier (kJ/mol) | reaction energy (kJ/mol) | kind |
|---|---|---|---|
| C=C=C(C)CC=O | 134 ± 1 | -75 ± 1 | [3,3] sigmatropic shift |
| C=C=C(C)OC=C | 294 ± 1 | -1 ± 1 | [1,3] shift of a group |
| C=C=C=C.C=CO | 320 ± 1 | 101 ± 1 |  |
| CC1=C=COC1C | 332 ± 8 | 60 ± 1 |  |

# CC(=O)C1C=C[NH+]=C1F

| product | barrier (kJ/mol) | reaction energy (kJ/mol) | kind |
|---|---|---|---|
| CC(=[OH+])C1C=CN=C1F | 184 ± 3 | 95 ± 3 | [1,5] hydrogen shift |
| C=COC1(F)C=CC=[NH+]1 | 300 ± 3 | 80 ± 3 |  |

# CN/C(=C\N)C(=O)NN

| product | barrier (kJ/mol) | reaction energy (kJ/mol) | kind |
|---|---|---|---|
| CNC(C=[NH2+])/C([O-])=N/N | 258 ± 3 | 136 ± 3 | [1,3] hydrogen shift |
| CN/C(C=N)=C(/O)NN | 371 ± 3 | 99 ± 3 | [1,5] hydrogen shift |

# C=C1[SiH2]N=C(NC)S1

| product | barrier (kJ/mol) | reaction energy (kJ/mol) | kind |
|---|---|---|---|
| C=C1[SiH2]N/C(=N/C)S1 | 195 ± 2 | 11 ± 2 | [1,3] hydrogen shift |
| C=C(S)[SiH2]N=C=NC | 199 ± 2 | 67 ± 2 |  |
| CN=C=N[SiH2]C(C)=S | 251 ± 2 | 64 ± 2 |  |
| C=C1[SiH-][NH+]=C(NC)S1 | 297 ± 2 | 125 ± 2 | [1,2] hydrogen shift |
| C=C1[SiH2]N(C)C(=N)S1 | 317 ± 2 | 8 ± 2 | [1,3] shift of a group |
| C#CS/C(=N\[SiH3])NC | 383 ± 2 | 192 ± 2 |  |

# CO/C=C/C(N)=O

| product | barrier (kJ/mol) | reaction energy (kJ/mol) | kind |
|---|---|---|---|
| CO/C=C/C(=N)O | 186 ± 2 | 39 ± 2 | [1,3] hydrogen shift |
| COC(N)C=C=O | 215 ± 2 | 92 ± 2 | [1,3] shift of a group |
| C=COC.N=C=O | 294 ± 2 | 74 ± 2 | loss of isocyanic acid |
| COC=C=C=O.N | 337 ± 2 | 177 ± 2 | loss of ammonia |